Calculated reactions, lowest barriers found (electronic energies, gas phase; closed-shell steps only; from a machine-learned potential)

product, reaction energy, barrier (kJ/mol)

From CN=C=NC#CN
CC(N)=C=NC#N	-93 ± 2	246 ± 9  ([1,5] shift of a group)
CNC1=NC1=C=N	62 ± 2	258 ± 2
CN=C=N[C]C=N	103 ± 2	302 ± 2  ([1,2] hydrogen shift)
Cn1c#[n+][c-]c1N	185 ± 9	324 ± 2  (ring closure (ring of 5))
C=N/C=N/C#CN	7 ± 2	326 ± 2  ([1,3] hydrogen shift)
C/N=C1/N=C=CN1	73 ± 9	446 ± 9

---

From CC1=NC(=O)CS1
CC(=S)/N=C1\CO1	231 ± 2	254 ± 2  ([1,5] shift of a group)
Cc1nc(O)cs1	4 ± 2	281 ± 2  ([1,3] hydrogen shift)
C=C1NC(=O)CS1	12 ± 2	294 ± 2  ([1,3] hydrogen shift)
CC(=S)N1CC1=O	188 ± 2	335 ± 2  ([1,3] shift of a group)